Calculated reaction path (gas phase, no zero-point energy; machine-learned potential, ±0.8 kcal/mol)

CC(=O)[O-].N#CCCC(=O)F → CC(=O)O.N#CC/C=C(\[O-])F (hydrogen transfer between molecules)

Start (Å)
C 0.335 -0.579 1.363
C 0.120 -0.252 2.792
O -0.886 -0.173 3.415
F 1.302 0.018 3.415
C -0.900 -1.160 0.687
C -1.210 -2.517 1.134
N -1.439 -3.596 1.485
H 0.573 0.354 0.819
H 1.199 -1.234 1.268
H -1.762 -0.526 0.884
H -0.705 -1.140 -0.390
C 0.632 1.972 -2.966
C 0.434 1.097 -1.722
O 0.486 1.678 -0.607
O 0.245 -0.125 -1.933
H 0.668 3.027 -2.706
H -0.175 1.786 -3.675
H 1.565 1.686 -3.454

Saddle point (Å), 14.6 kcal/mol above the start
C 0.176 -1.057 0.960
C -0.039 -0.451 2.225
O -1.052 -0.108 2.778
F 1.155 -0.173 2.864
C -1.048 -1.716 0.361
C -1.269 -3.105 0.790
N -1.419 -4.209 1.109
H 0.414 0.018 -0.069
H 1.098 -1.625 0.890
H -1.929 -1.139 0.642
H -0.995 -1.723 -0.730
C 0.848 2.553 -2.280
C 0.667 1.865 -0.941
O 0.672 2.489 0.105
O 0.520 0.572 -1.065
H 0.898 3.630 -2.142
H 0.023 2.296 -2.942
H 1.765 2.197 -2.747

Product (Å), 14.1 kcal/mol from the start
C 0.142 -1.103 1.112
C -0.115 -0.435 2.314
O -1.145 -0.039 2.817
F 1.064 -0.142 3.000
C -1.051 -1.713 0.421
C -1.243 -3.148 0.693
N -1.372 -4.284 0.882
H 0.449 0.165 -0.091
H 1.094 -1.607 1.024
H -1.945 -1.191 0.763
H -1.006 -1.606 -0.666
C 0.853 2.491 -2.365
C 0.736 1.901 -0.979
O 0.833 2.562 0.029
O 0.531 0.596 -1.028
H 0.922 3.572 -2.298
H -0.009 2.203 -2.965
H 1.741 2.093 -2.852

Changing bonds at start, saddle and product (Å; atoms numbered as listed): C1–H8 1.11, 1.51, 1.77; H8–O15 2.81, 1.14, 1.03